Calculated reaction energies (electronic energies, gas phase; relative to separate molecules; products in contact; from a machine-learned potential, ±3 kJ/mol)

From N#CC1(O)NO1.N=C(N)CS

| product | reaction energy (kJ/mol) |
|---|---|
| NC(=[NH2+])CS.O=C1NO1.[C-]#N | +35 |